Calculated reactions, lowest barriers found (gas phase, no zero-point energy; reactants and products apart; ±0.02 eV)

From B.C#CC[Si](C)(C)Cl
- BC(=C)C[Si](C)(C)Cl: energy change -2.10 eV   activation energy -0.26 eV
- BC(C#C)[Si](C)(C)Cl.[H][H]: energy change -0.07 eV   activation energy 0.80 eV
- BC[Si](C)(Cl)CC#C.[H][H]: energy change -0.15 eV   activation energy 0.85 eV